Calculated barriers for different R in [R]C(C)=N with ethanol (addition) (gas phase, electronic energies; relative to separate molecules; lowest routes found; ±0.6 kcal/mol)

R = mercapto: CC(=N)S.CCO → CCOC(C)(N)S

barrier, kcal/mol
CC(=N)CN.CCO → CCOC(C)(N)CN: 35.7
CC(=N)C1CCC1.CCO → CCOC(C)(N)C1CCC1: 37.5
CC(=N)C(C)C.CCO → CCOC(C)(N)C(C)C: 39.0
CC=N.CCO → CCOC(C)N: 39.7
CCO.CSC(C)=N → CCOC(C)(N)SC: 39.8
CC(=N)CC#N.CCO → CCOC(C)(N)CC#N: 39.8
CC(=N)S.CCO → CCOC(C)(N)S: 41.7